Retro-[4+2] cycloaddition, calculated (gas phase, electronic energies; products apart; closed-shell steps only; from a machine-learned potential)

reaction energy, barrier in kcal/mol
SC1=C=NOCC1>>C=C(S)C#N.C=O  -52.0 ± 0.5  1.4 ± 0.5
C1=C2CCC1COC2>>C=C1C=CCC1.C=O  -22.4 ± 0.3  16.6 ± 0.3
NC1=C(Cl)OOC(S)N1F>>N/C(=N\F)C(=O)Cl.O=CS  -76.3 ± 0.7  4.5 ± 0.7
ClCSC1NOC=CS1>>N=CSCCl.O=CC=S  -12.4 ± 0.6  18.8 ± 0.6
FC1=C=NCSS1>>C=S.N#CC(F)=S  -4.6 ± 0.5  10.6 ± 0.5
C1=NCOC2OCC=12>>C=O.N#CC1=COC1  -27.8 ± 0.6  8.1 ± 0.6
CCC1CCN=C(O)S1>>C=CCC.C=NC(O)=S  43.0 ± 0.6  54.2 ± 0.6
CC1=C=NC2CN2C1>>C1=NC1.C=C(C)C#N  -14.6 ± 0.6  19.5 ± 0.6
NC1(CO)CC=CNC1>>C=C(N)CO.C=CC=N  33.2 ± 0.6  65.5 ± 0.7
FC1C=C(Br)OC(=S)S1>>O=C(Br)/C=C\F.S=C=S  -11.0 ± 0.6  29.5 ± 0.7
C[C@H]1S[C@]2(C)OC=CNN12>>CC1=NC(C)S1.N=CC=O  -4.4 ± 0.7  32.9 ± 0.8
ClC1=C=NC(Cl)NO1>>N#CC(=O)Cl.N=CCl  -75.7 ± 0.6  6.0 ± 0.6